Calculated relative energies of isomers, eV (gas phase, no zero-point energy; best shapes found; ±0.02 eV)

C=C(C(=O)F)C(C)Br  0.00
C[C@@]1(C(=O)F)C[C@H]1Br  0.30
CC(Br)C1=C(F)OC1  1.71
C[C@@H](Br)[C@]1(F)CC1=O  1.85

---

N[C@@H]1C=N[C@@H]2SCO[C@H]12  0.00
N/C=C/N=C1\COCS1  0.51
N=CC/N=C1\COCS1  0.63
NC/C=N/C1=COCS1  0.70
N[C@@H]1C=N[C@]12COCS2  1.11

---

COCC(=O)N=[N+]=[N-]  0.00
COC1NN=NC1=O  0.10
COCc1nnno1  0.61

---

CCC[Si](C)(C)CC  0.00
CC[Si](C)(CC)CC  0.13
CC[C@@H](C)[Si@H](C)CC  0.53